Easiest reactions found, calculated (electronic energies, gas phase; closed-shell steps only; machine-learned potential)

C#CC1=NNSC1
→ C=C=C1CSN=N1: ΔE -7.7 ± 0.5 kcal/mol   barrier 86.2 ± 0.5 kcal/mol  ([1,5] hydrogen shift)
→ C#CC1CSN=N1: ΔE -3.0 ± 0.5 kcal/mol   barrier 98.4 ± 2.1 kcal/mol  ([1,3] hydrogen shift)